Calculated reactions, lowest barriers found (gas phase, electronic energies; relative to separate molecules; products apart, ions in contact; closed-shell steps only)

CSCOC(C)OCBr
- C=COCBr.CSCO: activation energy 69.2 ± 0.6 kcal/mol; ΔE 23.8 ± 0.6 kcal/mol
- C=S.COC(C)OCBr: activation energy 83.5 ± 0.6 kcal/mol; ΔE 28.4 ± 0.6 kcal/mol
- CBr.CSCOC(C)=O: activation energy 87.7 ± 0.7 kcal/mol; ΔE -11.4 ± 0.6 kcal/mol  (loss of bromomethane)

CCC(C)COCF
- C=O.CCC(C)CF: activation energy 77.8 ± 0.6 kcal/mol; ΔE 16.9 ± 0.6 kcal/mol  (loss of formaldehyde)
- CCC(C)C.O=CF: activation energy 84.3 ± 0.6 kcal/mol; ΔE -4.0 ± 0.6 kcal/mol

C#CS[C@@H]1C[C@@H]1Br
- C#CS/C=C\CBr: activation energy 45.0 ± 2.1 kcal/mol; ΔE -9.8 ± 0.5 kcal/mol
- BrC1C=C1.C=C=S: activation energy 53.2 ± 0.5 kcal/mol; ΔE 27.9 ± 0.5 kcal/mol
- C=CC(Br)C=C=S: activation energy 54.1 ± 0.6 kcal/mol; ΔE -25.2 ± 0.5 kcal/mol
- C1=CC1.S=C=CBr: activation energy 65.8 ± 0.8 kcal/mol; ΔE 37.7 ± 0.5 kcal/mol
- C#CSC(=C)CBr: activation energy 70.7 ± 0.5 kcal/mol; ΔE -10.2 ± 0.5 kcal/mol
- C#C.S=C1CC1Br: activation energy 82.5 ± 2.1 kcal/mol; ΔE 31.4 ± 0.5 kcal/mol  (loss of acetylene)
- C=C1S[C@H]2[C@@H](Br)[C@@H]12: activation energy 90.9 ± 2.1 kcal/mol; ΔE -17.1 ± 0.5 kcal/mol

C[C@@]12CSC(=O)[C@@](S)(P1)[C@@H]2O
- CC1(C=O)CSC(O)=C(S)P1: activation energy 44.9 ± 0.8 kcal/mol; ΔE 10.2 ± 0.8 kcal/mol
- C=C1CSC(=O)[C@](P)(S)[C@@H]1O: activation energy 58.4 ± 2.2 kcal/mol; ΔE 12.5 ± 0.8 kcal/mol
- C[C@@]12CS[C@@]3(O)P1[C@@]3(S)[C@@H]2O: activation energy 73.1 ± 0.8 kcal/mol; ΔE 15.8 ± 0.8 kcal/mol
- C[C@@]1(C=O)CSC(=O)[C@@H](S)P1: activation energy 79.3 ± 0.8 kcal/mol; ΔE 0.5 ± 0.8 kcal/mol

O/C(=C\N=C\Br)CCl
- O=C(/C=N\CBr)CCl: activation energy 39.6 ± 0.6 kcal/mol; ΔE 5.9 ± 0.6 kcal/mol  ([1,5] hydrogen shift)
- C=C(O)C(Cl)/N=C/Br: activation energy 48.8 ± 0.7 kcal/mol; ΔE 6.0 ± 0.6 kcal/mol  ([1,3] shift of a group)
- O[C@@]1(CCl)C=N[C@H]1Br: activation energy 53.0 ± 0.6 kcal/mol; ΔE 13.0 ± 0.6 kcal/mol  (ring closure (ring of 4))

CCC1=NN=C(NBr)C1
- CCC1C=C(NBr)N=N1: activation energy 37.5 ± 0.6 kcal/mol; ΔE 8.7 ± 0.6 kcal/mol  ([1,5] hydrogen shift)
- CCC1=CC(NBr)N=N1: activation energy 39.2 ± 0.6 kcal/mol; ΔE 10.6 ± 0.6 kcal/mol  ([1,5] hydrogen shift)
- CCC1=NN/C(=N/Br)C1: activation energy 44.8 ± 0.6 kcal/mol; ΔE -10.8 ± 0.6 kcal/mol  ([1,3] hydrogen shift)

O=C(O)CS.[CH2-][S+](C)C
- C[S+](C)C.O=C([O-])CS: activation energy -14.2 ± 0.6 kcal/mol; ΔE -27.2 ± 0.6 kcal/mol  (hydrogen transfer between molecules)
- CSCOC(C)(O)CS: activation energy 48.4 ± 0.7 kcal/mol; ΔE -42.7 ± 0.6 kcal/mol

CCC(CSC)=C(C)C
- C=C(CC)C(C)C.C=S: activation energy 43.9 ± 0.6 kcal/mol; ΔE 28.4 ± 0.6 kcal/mol
- C=C(C)C(=C)CC.CS: activation energy 52.5 ± 0.6 kcal/mol; ΔE 21.0 ± 0.6 kcal/mol  (loss of methanethiol)

CC1=CC2OC1=C2O
- Cc1ccoc1[C]O: activation energy 8.6 ± 0.3 kcal/mol; ΔE -74.4 ± 0.3 kcal/mol  (ring opening)
- CC1=C[C@@H]2O[C@]12[C]O: activation energy 13.1 ± 0.3 kcal/mol; ΔE -3.9 ± 0.3 kcal/mol  ([1,2] shift of a group)
- CC1=C2OC(C1)C2=O: activation energy 35.1 ± 0.4 kcal/mol; ΔE -30.1 ± 0.3 kcal/mol  ([1,5] hydrogen shift)

N=CC(=N)C1=NNCC1
- C=[NH+][N-]C(=C)C(=N)C=N: activation energy 70.9 ± 0.7 kcal/mol; ΔE 40.8 ± 0.6 kcal/mol  (ring opening)
- C/C=C(\N=N)C(=N)C=N: activation energy 82.8 ± 0.7 kcal/mol; ΔE 24.3 ± 0.6 kcal/mol
- N=C/C(N)=C1\CCN=N1: activation energy 102.3 ± 0.6 kcal/mol; ΔE 3.0 ± 0.6 kcal/mol  ([1,5] hydrogen shift)

FC1=NSC(N=S)O1
- F[C@@]12N=[S+][C@@H]([N-]S1)O2: activation energy 7.9 ± 2.1 kcal/mol; ΔE 2.5 ± 2.1 kcal/mol  (ring closure (ring of 5))
- O=C(F)N1SC=NS1: activation energy 20.9 ± 2.1 kcal/mol; ΔE -34.7 ± 2.1 kcal/mol  ([3,7] sigmatropic shift)

C/C=C(\N)C1CCC1
- CCC(=N)C1CCC1: activation energy 69.4 ± 0.6 kcal/mol; ΔE -3.0 ± 0.6 kcal/mol  ([1,3] hydrogen shift)